Lowest calculated barriers found (electronic energies, gas phase; products apart; from a machine-learned potential)

**C[C@@]1(O)CCSC(=O)[C@@]1(N)Br**

| product | barrier (kJ/mol) | reaction energy (kJ/mol) |
|---|---|---|
| CC(=O)CCS/C(O)=C(/N)Br | 187 ± 3 | 99 ± 3 |
| C[C@]1(CCS)OC(=O)[C@@]1(N)Br | 262 ± 3 | 71 ± 3 |
| C=C[C@@](C)(O)[C@](N)(Br)C(O)=S | 339 ± 3 | 114 ± 3 |
| C[C@@]1(O)CCOC(=S)[C@@]1(N)Br | 367 ± 3 | 61 ± 3 |

---

**C[SiH](F)N1NCC1(O)O**

| product | barrier (kJ/mol) | reaction energy (kJ/mol) |
|---|---|---|
| C[SiH](F)NNCC(=O)O | 138 ± 3 | -124 ± 3 |
| C[SiH](O)F.OC1=NNC1 | 148 ± 3 | -5 ± 3 |
| C[SiH](F)N1NCC1=O.O | 158 ± 3 | -21 ± 3 |
| CNN(C(=O)O)[SiH](C)F | 268 ± 3 | -151 ± 3 |

---

**C=C(C)C1(C)CCS1**

| product | barrier (kJ/mol) | reaction energy (kJ/mol) |
|---|---|---|
| C=C(C)C(=C)CCS | 175 ± 9 | 4 ± 2 |
| CC(C)=C(C)CC=S | 199 ± 3 | 8 ± 2 |
| CC1=C(C)CSCC1 | 220 ± 9 | -68 ± 2 |
| C=C.C=C(C)C(C)=S | 246 ± 9 | 92 ± 3 |
| C=C1SCCC1(C)C | 381 ± 2 | -75 ± 2 |